Ring opening, calculated (electronic energies, gas phase; closed-shell steps only; machine-learned potential)

(barrier, reaction energy; kcal/mol)
S=C1OC2=C(C2)N=C1Br → C=C1C#[N+]C(Br)=C([S-])O1: 12.4 ± 0.6, -1.8 ± 2.1
N#C[C@H]1[C@H]2C=CN12 → N#CC1C=CC=N1: 26.6 ± 2.1, -53.9 ± 0.5
C[C@H](S)[C@]1(N)C=NC1 → C=N/C=C(/N)C(C)S: 28.2 ± 0.6, -10.8 ± 0.6
OC1=C(P)CN1O → C=C(P)/C(O)=N/O: 18.2 ± 0.5, -27.4 ± 0.5
CNCC(C)C1=CCC1 → C=CC(=C)C(C)CNC: 37.4 ± 0.7, -7.8 ± 0.6
CC1(Cl)C(Cl)=CN1N → C/C(Cl)=C(Cl)\C=N\N: 18.2 ± 0.6, -18.8 ± 0.6
N#CC1N=C(O)S1 → N#C/C=N/C(O)=S: 22.0 ± 0.5, -2.8 ± 0.5
C=C1COC1(C)N(C)CC → C=C(C[O-])/C(C)=[N+](\C)CC: 33.2 ± 0.7, 31.2 ± 0.7
CC1=NC1(C)O → C[C]/N=C(/C)O: 37.9 ± 0.4, 16.7 ± 0.4
CCNC1=C([SiH3])C1 → C=C([SiH3])[C]NCC: 43.4 ± 0.5, 6.2 ± 0.5
CCC(C(=O)F)C1=NC[SiH2]1 → C=NC(=[SiH2])C(CC)C(=O)F: 36.6 ± 0.8, 24.5 ± 0.7
CO[C@H](C)[C@]1(O)CN1 → [CH2-]/[NH+]=C(\O)C(C)OC: 57.0 ± 0.6, 24.6 ± 0.6